Computed reactions, easiest found (gas phase, electronic energies; relative to the pair in contact; products in contact; from a machine-learned potential)

**BrCOc1ccccc1.C=[N+]([O-])[O-]**
→ C=[N+]([O-])OCOc1ccccc1.[Br-]: activation energy 38 ± 4 kJ/mol; energy change -72 ± 4 kJ/mol
→ O=[N+]([O-])CCOc1ccccc1.[Br-]: activation energy 61 ± 4 kJ/mol; energy change -184 ± 4 kJ/mol
→ C=O.O=[N+]([O-])Cc1ccccc1.[Br-]: activation energy 110 ± 4 kJ/mol; energy change -145 ± 4 kJ/mol
→ C=O.[Br-].[CH2-][N+](=O)Oc1ccccc1: activation energy 163 ± 4 kJ/mol; energy change -28 ± 4 kJ/mol
→ O=[N+]([O-])COCBr.[c-]1ccccc1: activation energy 310 ± 9 kJ/mol; energy change 207 ± 4 kJ/mol
**C=[N+]([O-])[O-].CC(=O)/C=C\CCl**
→ C=CC(C[N+](=O)[O-])C(C)=O.[Cl-]: activation energy 68 ± 3 kJ/mol; energy change -130 ± 3 kJ/mol
→ C=C([O-])/C=C\CCl.C=[N+]([O-])O: activation energy 76 ± 3 kJ/mol; energy change 52 ± 3 kJ/mol
→ C/C([O-])=C/C=C/Cl.C=[N+]([O-])O: activation energy 86 ± 3 kJ/mol; energy change 15 ± 3 kJ/mol
→ CC([O-])=C=CCCl.C[N+](=O)[O-]: activation energy 106 ± 3 kJ/mol; energy change 81 ± 3 kJ/mol
→ C/C(O)=C/C=C\Cl.C=[N+]([O-])[O-]: activation energy 107 ± 3 kJ/mol; energy change 20 ± 3 kJ/mol
→ CC(=O)/C=[C-]\CCl.C[N+](=O)[O-]: activation energy 122 ± 3 kJ/mol; energy change 107 ± 3 kJ/mol